Calculated reaction path (electronic energies, gas phase; from a machine-learned potential, ±0.5 kcal/mol)

CCC1(N)N=N1 → CC[C]N.N#N (retro-[2+1] cycloaddition)

Start (Å)
C 1.46 -0.61 -0.23
C 0.63 0.66 -0.10
C -0.78 0.39 0.32
N -1.56 -0.40 -0.57
N -1.51 1.39 1.08
N -1.12 0.41 1.75
H 1.46 -1.18 0.70
H 2.50 -0.37 -0.47
H 1.09 -1.25 -1.03
H 1.08 1.33 0.64
H 0.61 1.20 -1.05
H -2.50 -0.51 -0.23
H -1.15 -1.31 -0.71

Saddle point (Å), 20.2 kcal/mol above the start
C 1.40 -0.63 -0.16
C 0.63 0.69 -0.21
C -0.85 0.60 -0.00
N -1.55 -0.38 -0.59
N -1.45 1.16 1.43
N -0.83 0.32 1.96
H 1.29 -1.09 0.82
H 2.45 -0.47 -0.35
H 1.04 -1.33 -0.92
H 1.04 1.39 0.52
H 0.76 1.15 -1.19
H -2.55 -0.33 -0.56
H -1.17 -1.32 -0.65

Product (Å), -19.8 kcal/mol from the start
C 1.29 -0.73 -0.37
C 0.63 0.63 -0.53
C -0.87 0.74 -0.66
N -1.45 -0.44 -0.66
N -1.58 1.41 3.01
N -0.73 0.77 2.74
H 0.93 -1.26 0.51
H 2.37 -0.62 -0.26
H 1.12 -1.37 -1.25
H 0.90 1.28 0.31
H 1.03 1.16 -1.40
H -2.45 -0.49 -0.75
H -0.97 -1.33 -0.59

Bond lengths, start to saddle to product (Å; atoms in order): C3–N5 1.45, 1.65, 3.80; C3–N6 1.47, 1.98, 3.40


Cc1[pH]ncc1Cl → CC1P=NC=C1Cl ([1,5] hydrogen shift)

Start (Å)
C 0.69 1.29 -1.11
C 0.07 0.38 -0.11
P -0.70 0.82 1.46
N -1.05 -0.80 1.91
C -0.83 -1.56 0.89
C -0.20 -0.94 -0.27
Cl 0.15 -1.85 -1.69
H 1.64 0.87 -1.46
H 0.05 1.41 -1.99
H 0.89 2.27 -0.69
H 0.45 1.01 2.25
H -1.08 -2.62 0.90

Saddle point (Å), 20.5 kcal/mol above the start
C 0.69 1.33 -1.00
C 0.01 0.42 -0.02
P -0.85 0.87 1.52
N -1.28 -0.70 1.86
C -0.89 -1.52 0.89
C -0.16 -0.96 -0.17
Cl 0.48 -1.87 -1.47
H 1.63 0.91 -1.35
H 0.04 1.47 -1.86
H 0.88 2.30 -0.55
H 0.65 0.60 1.27
H -1.12 -2.58 0.95

Product (Å), 6.6 kcal/mol from the start
C 0.42 1.32 -0.92
C 0.46 0.42 0.31
P -0.78 0.87 1.62
N -1.50 -0.56 1.66
C -0.93 -1.47 0.76
C 0.10 -1.00 0.03
Cl 0.97 -1.93 -1.13
H 1.14 0.98 -1.67
H -0.57 1.31 -1.38
H 0.66 2.35 -0.65
H 1.46 0.46 0.77
H -1.34 -2.47 0.69

Bond lengths, start to saddle to product (Å; atoms in order): P3–H11 1.41, 1.54, 2.43; C2–H11 2.48, 1.45, 1.10